Lowest calculated barriers found (electronic energies, gas phase; relative to the pair in contact; products in contact)

reaction, reaction energy, barrier (kcal/mol)
CC(=O)OC1CO1.[BH4-] >> B.CC(=O)[O-].CC=O  -25.1 ± 0.6  12.3 ± 0.6
CC(=O)OC1CO1.[BH4-] >> B.CC(=O)OCC[O-]  10.6 ± 0.6  27.3 ± 0.6
CC(=O)OC1CO1.[BH4-] >> C=COC(C)=O.[BH2-]=O.[H][H]  -32.0 ± 0.6  59.0 ± 2.1